Computed reactions and their energies (gas phase, no zero-point energy; products apart; closed-shell steps only; from a machine-learned potential)

C/C(=C/CCl)C(C)N1CN1S
  C/C(=C/CCl)C(C)NCN=S   ΔE = -0.65 ± 0.09 eV

* * *

C=C(O)/C(C#CO)=C(/C)N
  CC(=N)/C(C#CO)=C(\C)O   ΔE = -0.19 ± 0.03 eV  ([1,5] hydrogen shift)
  C=C(N)C(=C=CO)C(=C)O   ΔE = -0.07 ± 0.03 eV  ([1,5] hydrogen shift)
  C=C=C(C#CO)C(C)=N.O   ΔE = 1.29 ± 0.03 eV  (loss of water)

* * *

C[SiH](C(=S)[S-])[NH+]1CC1(O)NN
  C[Si@H]1N[C@@](O)(NN)CC(=S)S1   ΔE = -2.39 ± 0.03 eV